Isomers, calculated energies in eV (gas phase, electronic energies; best shapes found; ±0.02 eV)

Br/C=C1\CCNS1  0.00
C=C/C(=C\Br)SN  0.47
NSC1=CCC1Br  0.73
C=C[C-](CBr)[S+]=N  1.03
CC1/C(=C\Br)S1=N  2.31

---

NCC(=O)C(Cl)CF  0.00
N/C=C(\F)C(Cl)CO  0.27
NC[C@]1(F)OC[C@@H]1Cl  0.46

---

C=N/C(C)=N/N(C)CC  0.00
CCN1CN1/C(C)=N\C  0.36
C=NC(=C)[N-][NH+](C)CC  1.39

---

Cl[C@H]1[C@@H]2C=C[C@H]12  0.00
Cl[C@@H]1[C@@H]2C=C[C@H]12  0.06
ClCC=C1C=C1  0.36
ClC[C@H]1C2=C[C@@H]21  1.26

---

O=C(O)CC(Cl)NO  0.00
OC1(O)CC(Cl)NO1  0.37
O=C(O)CC(Cl)[NH2+][O-]  0.94

---

C#CC(=S)C(C)(C)Cl  0.00
CC(C)(Cl)C#CC=S  0.01
CC(C)(Cl)C1=C2[CH-][S+]21  2.73